Easiest reactions found, calculated (gas phase, electronic energies; products apart; closed-shell steps only)

reactant: CC1=NOCC(=O)S1
product: CC(=S)N1OCC1=O
barrier: 221 ± 2 kJ/mol
reaction energy: 69 ± 2 kJ/mol

reactant: CC1=NOCC(=O)S1
product: CC#N.O=C1COS1
barrier: 278 ± 2 kJ/mol
reaction energy: 14 ± 2 kJ/mol

reactant: CC1=NOCC(=O)S1
product: CC(=S)NOC=C=O
barrier: 281 ± 2 kJ/mol
reaction energy: 151 ± 2 kJ/mol

reactant: CC1=NOCC(=O)S1
product: C=C1NOCC(=O)S1
barrier: 284 ± 2 kJ/mol
reaction energy: 59 ± 2 kJ/mol

reactant: CC1=NOCC(=O)S1
product: CC1=NOCC(=S)O1
barrier: 288 ± 2 kJ/mol
reaction energy: 43 ± 2 kJ/mol

reactant: CC1=NOCC(=O)S1
product: C=C=O.CC(=S)N=O
barrier: 291 ± 9 kJ/mol
reaction energy: 230 ± 2 kJ/mol

reactant: CC1=NOCC(=O)S1
product: CC1=NOC=C(O)S1
barrier: 303 ± 2 kJ/mol
reaction energy: 77 ± 2 kJ/mol

* * *

reactant: FC1CCB1C=S
product: FC1CC[BH-]1C#[S+]
barrier: 82 ± 2 kJ/mol
reaction energy: 42 ± 2 kJ/mol

reactant: FC1CCB1C=S
product: C=CCB(F)C=S
barrier: 84 ± 2 kJ/mol
reaction energy: -209 ± 2 kJ/mol

reactant: FC1CCB1C=S
product: F[C@H]1CCB2S[C@@H]21
barrier: 104 ± 2 kJ/mol
reaction energy: -109 ± 2 kJ/mol

reactant: FC1CCB1C=S
product: F[C@H]1CC[C@@H]2SB12
barrier: 106 ± 2 kJ/mol
reaction energy: -89 ± 2 kJ/mol

* * *

reactant: C/C(N)=C(\N=O)C1CO1
product: CC(=N)/C(=C\CO)N=O
barrier: 95 ± 3 kJ/mol
reaction energy: -7 ± 3 kJ/mol

reactant: C/C(N)=C(\N=O)C1CO1
product: CC(=N)C1=NOC1CO
barrier: 116 ± 3 kJ/mol
reaction energy: -48 ± 3 kJ/mol

reactant: C/C(N)=C(\N=O)C1CO1
product: CC(=N)C1=NOCC1O
barrier: 131 ± 3 kJ/mol
reaction energy: -137 ± 3 kJ/mol

reactant: C/C(N)=C(\N=O)C1CO1
product: C=C(O)/C(=N\O)C(C)=N
barrier: 238 ± 9 kJ/mol
reaction energy: -91 ± 3 kJ/mol

reactant: C/C(N)=C(\N=O)C1CO1
product: C=C(N)/C(=C/CO)N=O
barrier: 272 ± 3 kJ/mol
reaction energy: 19 ± 3 kJ/mol

reactant: C/C(N)=C(\N=O)C1CO1
product: COC1ON=C1C(C)=N
barrier: 282 ± 3 kJ/mol
reaction energy: 0 ± 3 kJ/mol

reactant: C/C(N)=C(\N=O)C1CO1
product: N[C@H]1CON=C1[C@H]1CO1
barrier: 286 ± 3 kJ/mol
reaction energy: -29 ± 3 kJ/mol

* * *

reactant: C#C[C@H]1[C@@H](C)[C@]1(C)N
product: C=C=CC(C)(N)C=C
barrier: 163 ± 2 kJ/mol
reaction energy: -13 ± 2 kJ/mol

* * *

reactant: C[C@H]1N2C[C@@]1(C)[C@H]2Cl
product: [CH]N1[C@H](C)[C@H](C)[C@H]1Cl
barrier: 294 ± 2 kJ/mol
reaction energy: 21 ± 2 kJ/mol

* * *

reactant: CC/N=N\C(=O)C(C)=C=S
product: C/C=N/N=C(\O)C(C)=C=S
barrier: 135 ± 3 kJ/mol
reaction energy: -69 ± 3 kJ/mol

reactant: CC/N=N\C(=O)C(C)=C=S
product: CCC(=S)C(C)=C=O.N#N
barrier: 190 ± 3 kJ/mol
reaction energy: -257 ± 3 kJ/mol

reactant: CC/N=N\C(=O)C(C)=C=S
product: C/C=N/N=C=O.CC=C=S
barrier: 207 ± 3 kJ/mol
reaction energy: 28 ± 3 kJ/mol

reactant: CC/N=N\C(=O)C(C)=C=S
product: C/C=N\N=C=O.CC=C=S
barrier: 221 ± 3 kJ/mol
reaction energy: 30 ± 3 kJ/mol

reactant: CC/N=N\C(=O)C(C)=C=S
product: C/C=N/N1C(=O)C(C)C1=S
barrier: 222 ± 3 kJ/mol
reaction energy: -117 ± 3 kJ/mol

reactant: CC/N=N\C(=O)C(C)=C=S
product: CC/N=N\C(O)=C1\CC1=S
barrier: 251 ± 3 kJ/mol
reaction energy: 153 ± 3 kJ/mol